Calculated reactions, lowest barriers found (gas phase, no zero-point energy; products apart; closed-shell steps only)

reaction, barrier, reaction energy (kJ/mol)
CC(Cl)C/C(=C\O)C(C)C>>C=CC/C(=C\O)C(C)C.Cl,238 ± 3,89 ± 3
CC(Cl)C/C(=C\O)C(C)C>>CC(C)[C@H](C=O)C[C@@H](C)Cl,276 ± 3,-27 ± 3
CC(Cl)C/C(=C\O)C(C)C>>C=C(CO)C(C)C.C=CCl,286 ± 3,140 ± 3
CC(Cl)C/C(=C\O)C(C)C>>C=C(C=O)C(C)C.CCCl,287 ± 3,58 ± 3
CC(Cl)C/C(=C\O)C(C)C>>CC(C)[C@H](C=O)C[C@H](C)Cl,289 ± 3,-34 ± 3
CC(Cl)C/C(=C\O)C(C)C>>CC(C)[C@]1(CO)C[C@]1(C)Cl,344 ± 9,52 ± 3
CC(Cl)C/C(=C\O)C(C)C>>CC(C)C1=CCC(Cl)C1.O,445 ± 3,-10 ± 3
CC(Cl)C/C(=C\O)C(C)C>>CC(C)[C@H]1C[C@H](Cl)C[C@H]1O,452 ± 3,-51 ± 3